Loss of methane, calculated reaction energy (gas phase, electronic energies; products apart; closed-shell steps only; from a machine-learned potential)

(reaction energy; kJ/mol)
CC(S)C(C)(C)CC(=N)F>>C.CC(C)(C=S)CC(=N)F  75 ± 3
CC/C=C(\C)CC(N)F>>C.C=CC(=C)CC(N)F  81 ± 3
CC#CC(C)(F)F>>C.C=C=C=C(F)F  174 ± 2
C=COCC(C)(N)O>>C.C=COCC(N)=O  -17 ± 2
CC/C(S)=C(\CC(C)F)ON>>C.C=C(S)/C(=C/C(C)F)ON  99 ± 3
C=C(C)/C(CBr)=C(/C)NCC>>C.C=C(C)C(=C=NCC)CBr  95 ± 3
C[C@H]1[SiH2]N[C@@](C)(N)[C@@]1(C)F>>C.C[C@H]1[SiH2]N=C(N)[C@@]1(C)F  28 ± 3
CCC/C(Br)=C(/Br)CC>>C.C=C(Br)/C(Br)=C/CC  88 ± 3
CP(C)/C(O)=C\N>>C.C/P=C(\O)C=N  68 ± 2
BN(CC)CC>>B[N+](=C)[CH-]C.C  268 ± 9
C=C(C(C)=N)C(C)(C)N>>C.C=C(C(C)=N)C(C)=N  54 ± 3
CP(C)/C(O)=C\N>>C.C/P=C(/O)C=N  65 ± 2